Computed reactions, easiest found (gas phase, electronic energies; products apart; machine-learned potential, ±1.7 kJ/mol)

C1=C[C@H]2CC[C@@H]1C2
* C1=CCC=C1.C=C, barrier 198 kJ/mol, energy change +120 kJ/mol
* C=CC1CC=CC1, barrier 315 kJ/mol, energy change +33 kJ/mol

O=C1C2NCCN12
* [O-]C1=NCC[NH+]=C1, barrier 21 kJ/mol, energy change +4 kJ/mol
* C1=NCCN1.[C-]#[O+], barrier 126 kJ/mol, energy change -107 kJ/mol